Calculated relative energies of isomers, kJ/mol (gas phase, electronic energies; best shapes found; machine-learned potential, ±1.8 kJ/mol)

CC/C=C\O[SiH3]  0
C/C=C\C(O)[SiH3]  117
CC[C@H]1O[C@@H]1[SiH3]  149